Lowest calculated barriers found (electronic energies, gas phase; reactants and products apart; closed-shell steps only)

{"reactant": "C=CC(=O)CC(=O)OC.CN", "reactions_kj_mol": [{"product": "CNC/C=C(\\O)CC(=O)OC", "barrier": 51, "reaction_energy": -63, "error": 3, "type": "addition"}, {"product": "CNCCC(=O)CC(=O)OC", "barrier": 145, "reaction_energy": -82, "error": 3, "type": "addition"}, {"product": "CNC(C)C(=O)CC(=O)OC", "barrier": 219, "reaction_energy": -86, "error": 3, "type": "addition"}, {"product": "C=C.CNC(=O)CC(=O)OC", "barrier": 272, "reaction_energy": -63, "error": 3}]}

{"reactant": "CC(O)(C#N)C(N)=O", "reactions_kj_mol": [{"product": "C[C@]1(C#N)O[C@]1(N)O", "barrier": 178, "reaction_energy": 123, "error": 2}, {"product": "CC(O)(C#N)C(=N)O", "barrier": 211, "reaction_energy": 62, "error": 2, "type": "[1,3] hydrogen shift"}, {"product": "CC(O)=C=N.N=C=O", "barrier": 264, "reaction_energy": 195, "error": 2, "type": "loss of isocyanic acid"}, {"product": "CC(=O)C(N)=O.[C-]#[NH+]", "barrier": 338, "reaction_energy": 121, "error": 2}, {"product": "C.N#CC(=O)C(N)=O", "barrier": 396, "reaction_energy": 82, "error": 2, "type": "loss of methane"}]}

{"reactant": "C=Cc1nosc1=O.COC(N)C=N", "reactions_kj_mol": [{"product": "C=CC1=NOS[C@]1(O)N[C@@H](C=N)OC", "barrier": 183, "reaction_energy": 15, "error": 4, "type": "addition"}, {"product": "C=C[C@]1(N[C@H](C=N)OC)NOSC1=O", "barrier": 244, "reaction_energy": 11, "error": 4, "type": "addition"}]}

{"reactant": "CCP(C)C=O.O=C(Cl)/N=N\\Br", "reactions_kj_mol": [{"product": "CCP(C)C(=O)O/C(Cl)=N\\NBr", "barrier": 120, "reaction_energy": -59, "error": 4, "type": "addition"}, {"product": "CP(C=O)CCN(Br)/N=C(\\O)Cl", "barrier": 255, "reaction_energy": -34, "error": 4, "type": "addition"}]}

{"reactant": "CC(=O)/C=C\\P(C)C.Cl", "reactions_kj_mol": [{"product": "CP(C)/C=C\\C(C)(O)Cl", "barrier": 79, "reaction_energy": -41, "error": 3, "type": "addition"}, {"product": "C/C(O)=C\\C(Cl)P(C)C", "barrier": 117, "reaction_energy": -42, "error": 3, "type": "addition"}, {"product": "CC(=O)CC=P(C)(C)Cl", "barrier": 121, "reaction_energy": -68, "error": 3, "type": "addition"}, {"product": "CC(=O)CC(Cl)P(C)C", "barrier": 154, "reaction_energy": -82, "error": 3, "type": "addition"}, {"product": "CC(=O)C(Cl)CP(C)C", "barrier": 169, "reaction_energy": -78, "error": 3, "type": "addition"}]}

{"reactant": "Br.C=CC(=O)Cc1ccncc1", "reactions_kj_mol": [{"product": "O/C(=C\\CBr)Cc1ccncc1", "barrier": 30, "reaction_energy": -51, "error": 4, "type": "addition"}, {"product": "CC(Br)C(=O)Cc1ccncc1", "barrier": 151, "reaction_energy": -90, "error": 4, "type": "addition"}]}

{"reactant": "CSSCC(CO)C(=S)NN", "reactions_kj_mol": [{"product": "CSSC[C@H]1CO[C@]1(S)NN", "barrier": 232, "reaction_energy": 113, "error": 3}, {"product": "C=C(CSSC)C(=S)NN.O", "barrier": 283, "reaction_energy": 63, "error": 3, "type": "loss of water"}, {"product": "CS.NNC(=S)C(C=S)CO", "barrier": 311, "reaction_energy": 139, "error": 3, "type": "loss of methanethiol"}, {"product": "CSSC/C=C\\O.NNC=S", "barrier": 339, "reaction_energy": 116, "error": 3}, {"product": "C=S.NNC(=S)C(CO)CS", "barrier": 343, "reaction_energy": 142, "error": 3}, {"product": "CSSC[C@H](CO)[C@H]([S-])[NH+]=N", "barrier": 368, "reaction_energy": 163, "error": 9, "type": "[1,3] hydrogen shift"}, {"product": "C=O.CSSCCC(=S)NN", "barrier": 412, "reaction_energy": 102, "error": 3, "type": "loss of formaldehyde"}]}

{"reactant": "CCCC(C)(CO)COCS", "reactions_kj_mol": [{"product": "C=O.CCCC(C)COCS", "barrier": 399, "reaction_energy": 81, "error": 3, "type": "loss of formaldehyde"}]}